[1,5] hydrogen shift: 6 computed examples (electronic energies, gas phase; closed-shell steps only; ±0.5 kcal/mol)

barrier, reaction energy in kcal/mol
- CCc1[nH]nc(C)c1C=O → C/C=c1\[nH]nc(C)\c1=C\O: 41, 29
- CC(C)C1C=CC=CC=C1 → CC(C)C1=CC=CCC=C1: 38, -1
- CC1=C(N)C(=S)C1F → C=C1C(N)=C(S)C1F: 56, 9
- CC#CNC(=S)NC(N)=O → CC#C/N=C([S-])\[NH+]=C(\N)O: 43, 35
- COC(=O)C1C=CC=CC=C1 → COC(=O)C1=CC=CCC=C1: 36, -3
- OCC1C=CC=CC=C1 → OCC1=CC=CCC=C1: 39, -1